Computed reactions and their energies (gas phase, electronic energies; relative to separate molecules; products apart, ions in contact; closed-shell steps only)

O=C1C[N:3]=[CH:2]CC1[BH2:1]>>O=C1C[N:3]2[BH:1]C1C[CH2:2]2
broken B1–H4; formed B1–N3, C2–H4
ΔE = -10.7 ± 0.6 kcal/mol

B[CH:1]1CC=NCC1=[O:2]>>B[C:1]1=C([OH:2])CN=CC1
broken C1–H3; formed O2–H3
ΔE = -5.1 ± 0.6 kcal/mol

O=[C:5]1[CH:2]([BH2:1])[CH2:3]C=N[CH2:4]1>>[O+]#[C:5][CH:2]1[BH2-:1][CH2:3]C=N[CH2:4]1
broken C2–C3, C4–C5; formed B1–C3, C2–C4
ΔE = 11.2 ± 0.6 kcal/mol

BC1CC=N[CH2:1]C1=[O:2]>>BC1CC=N[CH:1]=C1[OH:2]
broken C1–H3; formed O2–H3
ΔE = 7.8 ± 0.6 kcal/mol

CS(=O)(=O)[CH2:2][C:1](N)(C#N)[N+:3](=O)[O-:4]>>CS(=O)(=O)/[CH:2]=[C:1](\N)C#N.O=[N:3][OH:4]
broken C1–N3, C2–H5; formed O4–H5
ΔE = 6.7 ± 0.8 kcal/mol

CS(=O)(=O)C[C:1](C#N)([NH2:2])[N+:3](=O)[O-:4]>>CS(=O)(=O)C[C:1](C#N)=[NH:2].O=[N:3][OH:4]
broken C1–N3, N2–H5; formed O4–H5
ΔE = 12.0 ± 0.8 kcal/mol

CS(=O)(=O)C[C:1](N)(C#N)[N+:2](=O)[O-:3]>>CS(=O)(=O)C[C:1](N)(C#N)[O:3][N:2]=O
broken C1–N2; formed C1–O3
ΔE = -0.6 ± 0.8 kcal/mol

N#C[C:1](c1ccc(F)cc1)([NH2:2])[CH3:3]>>N#C[C:1](c1ccc(F)cc1)=[CH2:3].[NH3:2]
broken C1–N2, C3–H4; formed N2–H4
ΔE = 13.9 ± 0.8 kcal/mol

N#CC(N)([CH3:1])[c:2]1cc[c:3](F)cc1>>N#C[C@@]1(N)[CH2:1][C@@:2]12C=C[C@@H:3](F)C=C2
broken C1–H4; formed C1–C2, C3–H4
ΔE = 38.9 ± 0.8 kcal/mol

CN(F)[C:1](N)=[O:2].OC(C(Cl)=[CH2:4])=[CH2:3]>>CN(F)[C:1]1(N)[O:2][CH2:4]C(Cl)=C(O)[CH2:3]1
formed C1–C3, O2–C4
ΔE = -6.0 ± 0.8 kcal/mol

CN(F)[C:1](N)=[O:2].OC(C(Cl)=[CH2:4])=[CH2:3]>>CN(F)[C:1]1(N)[O:2][CH2:3]C(O)=C(Cl)[CH2:4]1
formed C1–C4, O2–C3
ΔE = -5.1 ± 0.8 kcal/mol

C=C(Cl)C(O)=[CH2:3].C[N:1](C(N)=O)[F:2]>>C=C(Cl)C(=[OH+])[CH2:3][N:1](C)C(N)=O.[F-:2]
broken N1–F2; formed N1–C3
ΔE = 17.2 ± 2.2 kcal/mol

C=C(O)[C:3](Cl)=[CH2:4].CN(F)C([NH2:1])=[O:2]>>C=C(O)[C:3](Cl)([O:2]C(N(C)F)=[NH:1])[CH3:4]
broken N1–H5; formed O2–C3, H5–C4
ΔE = 5.4 ± 0.8 kcal/mol

C=C(Cl)[C:4](O)=[CH2:3].CN(F)C([NH2:1])=[O:2]>>C=C(Cl)[CH:4](O)[CH2:3][O:2]C(N(C)F)=[NH:1]
broken N1–H5; formed O2–C3, H5–C4
ΔE = 8.7 ± 0.8 kcal/mol

CN(F)C(=O)[NH2:1].OC(C(Cl)=[CH2:3])=[CH2:2]>>CN(F)C(=O)[NH:1][CH2:2]/C(O)=C(/Cl)[CH3:3]
broken N1–H4; formed N1–C2, H4–C3
ΔE = -16.0 ± 0.8 kcal/mol

CB[N:1]([CH3:2])[O:3]C(C)=[NH:4]>>CB[N:1]=[CH2:2].CC(=[O:3])[NH2:4]
broken N1–O3, C2–H5; formed N4–H5
ΔE = -24.6 ± 0.6 kcal/mol

CB[N:1]([CH3:2])[O:3]C(C)=N>>CB[N:1]=[CH2:2].CC(=N)[OH:3]
broken N1–O3, C2–H4; formed O3–H4
ΔE = -14.0 ± 0.6 kcal/mol

CCC(/N=[N:2]/C)=[S:1]>>CCC1=N[N:2](C)[S:1]1
formed S1–N2
ΔE = 3.9 ± 0.5 kcal/mol

C[CH2:1]C(=[S:2])/[N:3]=[N:4]/C>>C/[CH:1]=C1/[S:2][N:3]1[NH:4]C
broken C1–H5; formed S2–N3, N4–H5
ΔE = 22.3 ± 0.5 kcal/mol

CCC(=S)/[N:1]=N/[CH3:2]>>CCC(=S)[NH:1]N=[CH2:2]
broken C2–H3; formed N1–H3
ΔE = -14.3 ± 0.5 kcal/mol